Calculated reactions, lowest barriers found (electronic energies, gas phase; reactants and products apart; closed-shell steps only)

Reactions of C#COC(C)C.C/C=N/CNC
1. CN/C=N/C(C)/C=C/OC(C)C; reaction energy -2.42 ± 0.04 eV, activation energy 1.48 ± 0.04 eV

---

Reactions of CP(C)(=O)CCl
1. CP1(C)(Cl)CO1; reaction energy +1.32 ± 0.02 eV, activation energy 2.46 ± 0.02 eV
2. CP(C)(O)=CCl; reaction energy +1.63 ± 0.02 eV, activation energy 2.48 ± 0.02 eV
3. C=P(C)(O)CCl; reaction energy +1.65 ± 0.02 eV, activation energy 2.55 ± 0.02 eV
4. CCP(C)(=O)Cl; reaction energy -0.82 ± 0.02 eV, activation energy 3.22 ± 0.02 eV
5. C.C/[P+]([O-])=C\Cl; reaction energy +2.02 ± 0.02 eV, activation energy 4.22 ± 0.02 eV
6. C=[P+](C)[O-].CCl; reaction energy +1.90 ± 0.02 eV, activation energy 4.23 ± 0.02 eV
7. C.C=[P+]([O-])CCl; reaction energy +2.04 ± 0.02 eV, activation energy 4.31 ± 0.02 eV
8. C[PH]1(C)OC1Cl; reaction energy +2.81 ± 0.02 eV, activation energy 4.65 ± 0.02 eV

---

Reactions of COC1=C(F)NOC2(CN2)C1
1. C=C(OC)C(=N)F.O=C1CN1; reaction energy -0.96 ± 0.03 eV, activation energy 0.58 ± 0.03 eV
2. C=[NH+]C(=O)C/C(OC)=C(\[NH-])F; reaction energy -1.24 ± 0.09 eV, activation energy 1.08 ± 0.10 eV
3. COC1=C(F)NOC(CN)=C1; reaction energy -0.39 ± 0.03 eV, activation energy 2.84 ± 0.03 eV

---

Reactions of C#CSC(C)(O)OC
1. C=C=S.COC(C)=O; reaction energy -0.83 ± 0.02 eV, activation energy 0.78 ± 0.02 eV
2. C#CS.COC(C)=O; reaction energy -0.14 ± 0.02 eV, activation energy 1.12 ± 0.02 eV
3. C=C(O)OC.C=C=S; reaction energy +0.30 ± 0.02 eV, activation energy 1.51 ± 0.02 eV
4. C#CSC(C)=O.CO; reaction energy +0.28 ± 0.03 eV, activation energy 1.90 ± 0.02 eV

---

Reactions of CO/C(C)=C(\N)Cl
1. COC(C)=C=N.Cl; reaction energy +1.18 ± 0.02 eV, activation energy 2.00 ± 0.02 eV
2. CC(C)(O)C(=N)Cl; reaction energy -0.96 ± 0.02 eV, activation energy 2.92 ± 0.02 eV
3. C=C=C(N)Cl.CO; reaction energy +1.52 ± 0.02 eV, activation energy 3.52 ± 0.02 eV
4. C=C(OC)C(=N)Cl.[H][H]; reaction energy +1.18 ± 0.02 eV, activation energy 3.76 ± 0.02 eV

---

Reactions of CS(=O)(=O)[C@H](O)[C@@H](O)C=O
1. CS(=O)(=O)C=O.O/C=C/O; reaction energy +1.60 ± 0.03 eV, activation energy 2.04 ± 0.03 eV
2. C=S1(=O)OC(O)C(O)C1O; reaction energy +1.86 ± 0.03 eV, activation energy 2.36 ± 0.03 eV
3. CS1(=O)=C(O)C(O)C(O)O1; reaction energy +2.04 ± 0.03 eV, activation energy 2.77 ± 0.03 eV
4. C=S(=O)(O)C(O)C(O)C=O; reaction energy +2.13 ± 0.03 eV, activation energy 2.91 ± 0.03 eV

---

Reactions of CC(C(C)(C)O)C(C)(C)CS
1. C=S.CC(C)C(C)C(C)(C)O; reaction energy +1.00 ± 0.03 eV, activation energy 3.42 ± 0.03 eV
2. C.CC(=O)C(C)C(C)(C)CS; reaction energy 0.00 ± 0.03 eV, activation energy 3.73 ± 0.03 eV

---

Reactions of C/C(Br)=C(O)\C=C\Br
1. C[C@]1(Br)C(O)=C[C@@H]1Br; reaction energy +0.20 ± 0.02 eV, activation energy 1.58 ± 0.02 eV
2. C=C(Br)/C(O)=C\CBr; reaction energy +0.19 ± 0.02 eV, activation energy 1.80 ± 0.03 eV
3. Br.C=C=C(O)/C=C/Br; reaction energy +1.66 ± 0.03 eV, activation energy 2.87 ± 0.02 eV

---

Reactions of N[C@]1(O)OCC[C@@](O)(F)O1
1. NC(=O)OCCC(O)(O)F; reaction energy -0.73 ± 0.03 eV, activation energy 0.94 ± 0.03 eV
2. F.NC1(O)OCCC(=O)O1; reaction energy +0.24 ± 0.03 eV, activation energy 1.54 ± 0.03 eV
3. N.O=C1OCCC(O)(F)O1; reaction energy +0.18 ± 0.03 eV, activation energy 1.78 ± 0.03 eV
4. NC(=O)OC(O)(F)CCO; reaction energy -0.37 ± 0.03 eV, activation energy 2.02 ± 0.03 eV
5. NC(O)(O)OCCC(=O)F; reaction energy +0.08 ± 0.03 eV, activation energy 2.04 ± 0.03 eV
6. N=C1OCCC(O)(F)O1.O; reaction energy +0.77 ± 0.03 eV, activation energy 2.50 ± 0.03 eV

---

Reactions of CC[C@H](C)[C@H](O)SC
1. CCC(C)C=O.CS; reaction energy +0.62 ± 0.02 eV, activation energy 2.09 ± 0.02 eV
2. CCCC.CSC=O; reaction energy +0.32 ± 0.02 eV, activation energy 3.97 ± 0.02 eV

---

Reactions of CC1NNC=CO1
1. CC=N.N=CC=O; reaction energy -0.03 ± 0.02 eV, activation energy 1.40 ± 0.02 eV
2. C=CNNCC=O; reaction energy +0.37 ± 0.02 eV, activation energy 1.92 ± 0.02 eV
3. C/C=N/NCC=O; reaction energy -0.03 ± 0.02 eV, activation energy 2.18 ± 0.02 eV
4. C/C=N\NCC=O; reaction energy -0.04 ± 0.02 eV, activation energy 2.20 ± 0.03 eV
5. C[C@H]1N[C@H](C=N)O1; reaction energy -0.08 ± 0.02 eV, activation energy 2.42 ± 0.09 eV
6. CC(=N)OCC=N; reaction energy -1.00 ± 0.02 eV, activation energy 2.55 ± 0.02 eV

---

Reactions of C=CC[C@H](O)[C@@H](O)C=O
1. C=CC.O=CC(O)C=O; reaction energy +0.72 ± 0.02 eV, activation energy 1.90 ± 0.02 eV
2. C[C@@H]1C[C@H](O)[C@H](C=O)O1; reaction energy -0.37 ± 0.02 eV, activation energy 2.57 ± 0.02 eV
3. C[C@H]1C[C@H](O)[C@H](C=O)O1; reaction energy -0.31 ± 0.02 eV, activation energy 2.60 ± 0.02 eV